Computed activation energies (gas phase, electronic energies; relative to separate molecules; closed-shell steps only; machine-learned potential)

Reactions of CC(O)C#COC1=CC1
  C=C1C=C(C(C)O)[C]O1   barrier 33 ± 1 kcal/mol
  C#CCC(=C=O)C(C)O   barrier 35 ± 1 kcal/mol
  C#COC1=CC1.CC=O   barrier 76 ± 1 kcal/mol
Reactions of N#CNC(=O)Nc1ccco1
  N#C/N=C(/O)Nc1ccco1   barrier 42 ± 1 kcal/mol
  N#CN/C(O)=N\c1ccco1   barrier 47 ± 1 kcal/mol
  N#C/N=C(\[O-])[NH2+]c1ccco1   barrier 51 ± 1 kcal/mol
  N#CN=C=O.Nc1ccco1   barrier 53 ± 1 kcal/mol
  N#C\N=C([O-])/[NH+]=C/C=C\C=O   barrier 61 ± 1 kcal/mol
  N#CNC(=O)/N=C/C=C\C=O   barrier 77 ± 1 kcal/mol
Reactions of CN(C)NC(=O)NCCO
  CN(C)/N=C(\[O-])[NH2+]CCO   barrier 45 ± 1 kcal/mol
  CN(C)N/C(O)=N\CCO   barrier 49 ± 1 kcal/mol
  CN(C)N.O=C1NCCO1   barrier 55 ± 1 kcal/mol
  C=NC.N=C(O)NCCO   barrier 56 ± 1 kcal/mol
  C=O.CNC(=O)NN(C)C   barrier 109 ± 1 kcal/mol
  C=NC(=O)NN(C)C.CO   barrier 114 ± 1 kcal/mol
Reactions of CC(C)(C)NC(N)=O
  CC(C)(C)NC(=N)O   barrier 47 ± 1 kcal/mol
  CC(C)(C)/N=C(\N)O   barrier 47 ± 1 kcal/mol
  CC(C)(C)[NH2+]C(=N)[O-]   barrier 48 ± 1 kcal/mol
  CC(C)(C)N=C=O.N   barrier 49 ± 1 kcal/mol
  C=C(C)C.N=C(N)O   barrier 61 ± 1 kcal/mol
  CC(C)(C)OC(=N)N   barrier 74 ± 1 kcal/mol
  C.CC(C)=NC(N)=O   barrier 94 ± 1 kcal/mol
Reactions of C/C=C(/Cl)CO
  C=CC(=C)Cl.O   barrier 68 ± 1 kcal/mol
  CCC(Cl)C=O   barrier 71 ± 1 kcal/mol
  C/C=C/Cl.C=O   barrier 90 ± 1 kcal/mol
Reactions of COC(=O)NC(=O)NN
  COC(=O)/N=C(/O)NN   barrier 44 ± 1 kcal/mol
  COC(=N)O.NN=C=O   barrier 49 ± 1 kcal/mol
  CO.NNC(=O)N=C=O   barrier 60 ± 1 kcal/mol
  COC(N)=O.NN=C=O   barrier 63 ± 1 kcal/mol
Reactions of C#C/N=C\N=N.CC1=C(Cl)C1=S
  CC1=C2SC=C(/N=C\N=N)C12Cl   barrier 21 ± 1 kcal/mol
  CC1=C(Cl)[C@]12C=C=N[C@@H](N=N)S2   barrier 23 ± 1 kcal/mol
Reactions of NC1=C=CN=C1
  N=C1C=CN=C1   barrier 24 ± 2 kcal/mol
  NC1=CN=C=C1   barrier 56 ± 2 kcal/mol
  C#N.NC1=C=C1   barrier 59 ± 2 kcal/mol
  Nc1c#c[nH]c1   barrier 69 ± 2 kcal/mol
  C#CC(N)=C=N   barrier 71 ± 2 kcal/mol
  NC1=C=NC=C1   barrier 71 ± 2 kcal/mol